Computed reactions and their energies (gas phase, no zero-point energy; relative to separate molecules; products apart, ions in contact; closed-shell steps only; machine-learned potential)

Start: CS[C@H]1[C@@H](O)C1(C)C
  C=C(C)C(CO)SC   ΔE -6.3 ± 0.6 kcal/mol
  CSC(CO)=C(C)C   ΔE -6.0 ± 0.6 kcal/mol
  C[C@@H](O)[C@@H]1SC1(C)C   ΔE -15.9 ± 0.6 kcal/mol


Start: CON[SiH](O)CO
  CO[SiH](O)NCO   ΔE -77.4 ± 0.5 kcal/mol
  CO[Si](N)(O)CO   ΔE -84.8 ± 0.5 kcal/mol
  CON[Si](C)(O)O   ΔE -56.3 ± 0.5 kcal/mol
  CON[Si]1(O)CO1.[H][H]   ΔE 18.4 ± 0.5 kcal/mol  (loss of hydrogen)
  CO.N=[Si](O)CO   ΔE -4.3 ± 0.5 kcal/mol  (loss of methanol)


Start: CN(C)C(=O)SC1(C)C=C1N
  CC1=CC1=[NH2+].CN(C)C(=O)[S-]   ΔE 11.5 ± 0.8 kcal/mol  (dissociation)
  C/C(=C\[C]N)SC(=O)N(C)C   ΔE 5.4 ± 0.8 kcal/mol  (ring opening)


Start: C=C(OC)SC.C=C=C=CC
  C=C(C#CC)C(C)(OC)SC   ΔE -35.8 ± 0.8 kcal/mol  (addition)


Start: C[C@H](CCS)[C@@H]1CO1
  C[C@@H]1CCS[C@H]1CO   ΔE -29.3 ± 0.6 kcal/mol
  CC(CC=O)CCS   ΔE -20.0 ± 0.6 kcal/mol
  C/C(=C\CO)CCS   ΔE -9.3 ± 0.6 kcal/mol


Start: S=NC1=C=[NH+][C-]=C1Br
  BrC1=[C-][NH+]=C2SN=C12   ΔE -9.6 ± 2.1 kcal/mol  (ring closure (ring of 4))
  S=NC1=CN=C=C1Br   ΔE -35.8 ± 2.1 kcal/mol  ([1,2] hydrogen shift)


Start: CC1(N)CCOC=C1F
  C/C(N)=C(\F)C=O.C=C   ΔE 24.7 ± 0.6 kcal/mol  (retro-[4+2] cycloaddition)
  C/C(N)=C(/F)C=O.C=C   ΔE 19.6 ± 0.7 kcal/mol  (retro-[4+2] cycloaddition)
  C[C@]1(N)CC[C@]1(F)C=O   ΔE 1.9 ± 0.6 kcal/mol  ([1,3] shift of a group)
  CC1=CCOC=C1F.N   ΔE 18.5 ± 0.6 kcal/mol  (loss of ammonia)
  C=C1CCOC=C1F.N   ΔE 13.9 ± 0.6 kcal/mol  (loss of ammonia)
  C=C[C@](C)(N)[C@@H](F)C=O   ΔE 6.4 ± 0.6 kcal/mol
  C=C[C@](C)(N)[C@H](F)C=O   ΔE 5.6 ± 0.6 kcal/mol
  C[C@]12CCOC[C@@]1(F)N2   ΔE 7.9 ± 0.6 kcal/mol
  CC(=N)CCO/C=C/F   ΔE 17.2 ± 0.6 kcal/mol


Start: C=C(C#N)C(S)OPO
  C/C(C#N)=C\S.O=PO   ΔE -17.9 ± 0.6 kcal/mol
  C=C(C#N)C=S.OPO   ΔE 11.3 ± 0.6 kcal/mol
  C[C@]1(C#N)S[C@@H]1OPO   ΔE -4.3 ± 0.6 kcal/mol
  C=C(C#N)C(=O)S.OP   ΔE 23.1 ± 0.6 kcal/mol
  C=C1C(=N)P(O)OC1S   ΔE -8.4 ± 0.6 kcal/mol